Calculated reactions, lowest barriers found (gas phase, electronic energies; relative to separate molecules; machine-learned potential)

Start: C/C=C/[Si](C)(C)C.O=CO
* CC(C[Si](C)(C)C)OC=O, energy change -16.4 ± 0.7 kcal/mol, Ea = 28.0 ± 0.7 kcal/mol
* C=CC(C(O)O)[Si](C)(C)C, energy change -0.9 ± 0.7 kcal/mol, Ea = 39.1 ± 0.7 kcal/mol
* CCC(OC=O)[Si](C)(C)C, energy change -11.5 ± 0.7 kcal/mol, Ea = 47.5 ± 0.7 kcal/mol
* C[C@H](O)[C@@H](C=O)[Si](C)(C)C, energy change -5.2 ± 0.7 kcal/mol, Ea = 53.5 ± 0.8 kcal/mol
* C[C@@H]1[C@@H](O)O[C@H]1[Si](C)(C)C, energy change 10.4 ± 0.7 kcal/mol, Ea = 57.4 ± 0.7 kcal/mol
* C=CC(OCO)[Si](C)(C)C, energy change 15.2 ± 0.7 kcal/mol, Ea = 58.0 ± 0.7 kcal/mol

Start: C=C/C=C/c1ccncc1.Cl
* C/C=C\C(Cl)c1ccncc1, energy change -10.6 ± 0.8 kcal/mol, Ea = 27.6 ± 0.8 kcal/mol
* CC(Cl)/C=C/c1ccncc1, energy change -16.0 ± 0.8 kcal/mol, Ea = 35.2 ± 0.8 kcal/mol
* C=CC(Cl)Cc1ccncc1, energy change -11.6 ± 0.8 kcal/mol, Ea = 42.4 ± 0.8 kcal/mol
* C=CCC(Cl)c1ccncc1, energy change -10.4 ± 0.8 kcal/mol, Ea = 43.5 ± 0.8 kcal/mol
* ClC/C=C/Cc1ccncc1, energy change -11.5 ± 0.8 kcal/mol, Ea = 45.1 ± 0.8 kcal/mol
* ClCC/C=C/c1ccncc1, energy change -14.2 ± 0.8 kcal/mol, Ea = 45.2 ± 0.8 kcal/mol
* C=CC(Cl)/C=C1\C=CN=CC1, energy change 19.1 ± 0.8 kcal/mol, Ea = 53.2 ± 0.8 kcal/mol
* C=CC/C=C1\C=CN=CC1Cl, energy change 19.3 ± 0.8 kcal/mol, Ea = 56.4 ± 0.8 kcal/mol

Start: C/C=C/B(O)O.O=[O+][O-]
* C[C@H]1OOO[C@@H]1B(O)O, energy change -58.4 ± 0.6 kcal/mol, Ea = 1.7 ± 0.7 kcal/mol
* OOOC/C=C/B(O)O, energy change -42.0 ± 0.6 kcal/mol, Ea = 22.1 ± 2.1 kcal/mol

Start: C=CCC(=C)C.F
* C=CCC(C)(C)F, energy change -18.3 ± 0.5 kcal/mol, Ea = 39.6 ± 0.5 kcal/mol
* C=C(C)CC(C)F, energy change -16.6 ± 0.5 kcal/mol, Ea = 43.8 ± 0.5 kcal/mol
* C=C(C)CCCF, energy change -13.0 ± 0.5 kcal/mol, Ea = 50.3 ± 0.5 kcal/mol
* C=CCC(C)CF, energy change -11.0 ± 0.5 kcal/mol, Ea = 51.8 ± 0.5 kcal/mol
* CC1(C)CC1CF, energy change -7.6 ± 0.5 kcal/mol, Ea = 54.3 ± 0.5 kcal/mol
* C[C@H]1C[C@@]1(C)CF, energy change -7.5 ± 0.5 kcal/mol, Ea = 58.0 ± 0.5 kcal/mol